Calculated reactions (electronic energies, gas phase; ±0.7 kcal/mol)

C/C=C(\O)OC(C)(C)CN

| product | barrier (kcal/mol) | kind |
|---|---|---|
| CC(C)=CN.CCC(=O)O | 35 |  |
| CC(C)(O)CN.CC=C=O | 45 |  |
| CCC(=O)OC(C)(C)CN | 55 | [1,3] hydrogen shift |

CN(N)C(C)(C=O)CO

| product | barrier (kcal/mol) | kind |
|---|---|---|
| C/C(=C\O)N(C)N.C=O | 38 | loss of formaldehyde |
| C/C(=C/O)CO.C=NN | 53 |  |
| C/N=C(\C)CO.NC=O | 59 |  |
| C=C(C=O)CO.CNN | 72 |  |
| C=O.CC(C=O)N(C)N | 96 | loss of formaldehyde |

CC(=N)C1=COCOC1O

| product | barrier (kcal/mol) | kind |
|---|---|---|
| C=O.CC(=N)/C(C=O)=C\O | 26 | retro-[4+2] cycloaddition |
| CC(=N)/C(C=O)=C/OCO | 55 |  |
| CC(=N)/C(=C/O)COC=O | 78 |  |
| C.N#CC1=COCOC1O | 108 | loss of methane |